Easiest reactions found, calculated (electronic energies, gas phase; reactants and products apart; closed-shell steps only)

C/C=C(\Cl)C(=O)[C@H]1N[C@@H]1O

| product | reaction energy (kcal/mol) | barrier (kcal/mol) |
|---|---|---|
| C/C=C(Cl)/C(O)=C/N=C/O | -15.5 ± 0.7 | 35.7 ± 0.7 |
| C/C=C(Cl)/C(O)=C/NC=O | -25.2 ± 0.7 | 39.1 ± 0.8 |
| C/C=C(\Cl)C(=O)C(N)C=O | -13.4 ± 0.7 | 43.7 ± 0.7 |
| C/C=C(\Cl)C(=O)C1C=N1.O | 26.2 ± 0.7 | 70.5 ± 0.7 |

NC(=O)C(=O)C1CC1

| product | reaction energy (kcal/mol) | barrier (kcal/mol) |
|---|---|---|
| N=C1OC1(O)C1CC1 | 46.4 ± 0.6 | 49.7 ± 0.6 |
| N=C(O)C(=O)C1CC1 | 13.7 ± 0.6 | 50.3 ± 0.6 |
| O=C1NC1(O)C1CC1 | 46.6 ± 0.6 | 55.5 ± 0.6 |
| C=C/C=C(\O)C(N)=O | -1.1 ± 0.6 | 63.9 ± 2.1 |
| NC(=O)CCC=C=O | 0.1 ± 0.6 | 73.3 ± 0.6 |
| C=CCC(N)=O.[C-]#[O+] | 1.9 ± 0.6 | 88.6 ± 0.6 |
| NCCC=C=O.[C-]#[O+] | 25.0 ± 0.6 | 103.8 ± 2.1 |

CCc1c[nH]c2ccccc12

| product | reaction energy (kcal/mol) | barrier (kcal/mol) |
|---|---|---|
| CCC1=c2ccccc2=NC1 | 26.8 ± 0.8 | 53.5 ± 0.8 |

NC[C@H]1CC(O)=NS[C@@H]1S

| product | reaction energy (kcal/mol) | barrier (kcal/mol) |
|---|---|---|
| NCC1CC(O)=N[SH+]C1[S-] | 32.1 ± 0.7 | 35.6 ± 0.7 |
| NC[C@H]1C[C@@]2(O)NS[C@@H]1S2 | 7.2 ± 0.7 | 37.5 ± 0.7 |
| NC[C@H]1CC(=O)NS[C@@H]1S | -5.3 ± 0.7 | 38.2 ± 0.7 |
| O[C@]12C[C@H](CN1)[C@@H](S)SN2 | -0.3 ± 0.7 | 45.3 ± 0.7 |
| NCC1CC(O)N=S2SC12 | 28.1 ± 0.7 | 47.7 ± 0.7 |
| NCCC/C(O)=N\SC=S | 12.4 ± 0.7 | 81.5 ± 0.7 |
| C[C@H](CN)[C@@H](S)SN=C=O | 7.5 ± 0.7 | 88.6 ± 0.7 |
| C=N.OC1=NSC(S)CC1 | 22.3 ± 0.7 | 107.0 ± 0.8 |

NC(F)CN1OCCCS1

| product | reaction energy (kcal/mol) | barrier (kcal/mol) |
|---|---|---|
| F.N/C=C/N1OCCCS1 | 18.1 ± 0.7 | 49.4 ± 0.7 |
| F.N=CCN1OCCCS1 | 16.3 ± 0.7 | 51.6 ± 0.7 |
| NC(F)/C=N\SCCCO | -25.3 ± 0.7 | 57.9 ± 0.7 |
| C=CCSN(O)CC(N)F | 11.5 ± 0.7 | 79.0 ± 0.7 |

C=CCCC/C(N)=C(/C)CO

| product | reaction energy (kcal/mol) | barrier (kcal/mol) |
|---|---|---|
| C=CCCC[C@H](N)[C@]1(C)CO1 | 12.1 ± 0.8 | 75.6 ± 0.8 |
| C=C1CCC[C-]([NH3+])C1(C)CO | 41.9 ± 0.8 | 79.5 ± 0.9 |

CC(C)=C1COCC1C

| product | reaction energy (kcal/mol) | barrier (kcal/mol) |
|---|---|---|
| C=C(C(C)C)C(C)C=O | 0.2 ± 0.4 | 74.5 ± 2.0 |
| C=C(C)C(=C)C(C)CO | 8.3 ± 0.4 | 83.8 ± 0.4 |
| C=C(C)C(CO)=C(C)C | 9.3 ± 0.4 | 84.0 ± 0.4 |
| CC(C)[C@]12COC[C@H]1C2 | 6.9 ± 0.4 | 86.1 ± 2.0 |
| CC(C)[C@]12CO[C@H]1[C@H]2C | 31.7 ± 0.4 | 87.0 ± 2.0 |
| CC(C)=C(C=O)C(C)C | -2.6 ± 0.4 | 90.4 ± 2.0 |

C/C(N)=C\CON(C)C

| product | reaction energy (kcal/mol) | barrier (kcal/mol) |
|---|---|---|
| C/C(N)=C\CO.C=NC | -16.0 ± 0.6 | 58.9 ± 0.6 |
| CC(=N)CCON(C)C | -4.4 ± 0.6 | 62.8 ± 0.6 |
| C/C(N)=C\C=O.CNC | -29.2 ± 0.6 | 66.9 ± 0.6 |
| C=C([NH3+])[CH-]CON(C)C | 51.2 ± 0.6 | 75.9 ± 0.6 |
| C.CN(C)OCC=C=N | 27.3 ± 0.6 | 106.8 ± 2.1 |

O=CC(O)(ON=S)C1CC1

| product | reaction energy (kcal/mol) | barrier (kcal/mol) |
|---|---|---|
| O=CC(=O)C1CC1.O=NS | 6.1 ± 0.7 | 22.4 ± 0.7 |
| O=CC(O)(SN=O)C1CC1 | -7.1 ± 0.7 | 32.7 ± 0.7 |
| O=NSO/C=C(\O)C1CC1 | 12.9 ± 0.7 | 37.0 ± 0.8 |
| O=CC(=O)C1CC1.ON=S | 9.6 ± 0.7 | 38.4 ± 0.7 |
| O=CC(O)=C1CC1.O=NS | 20.1 ± 0.7 | 41.5 ± 0.7 |
| O=C=C(O)C1CC1.O=NS | 28.2 ± 0.7 | 58.0 ± 2.1 |

CC(N)(N)C(N)=O

| product | reaction energy (kcal/mol) | barrier (kcal/mol) |
|---|---|---|
| CC(=[NH2+])C(=N)[O-].N | 39.6 ± 0.5 | 41.4 ± 0.5 |
| CC(N)(N)C(=N)O | 14.0 ± 0.5 | 48.4 ± 0.5 |
| CC(=N)C(N)=O.N | 12.4 ± 0.5 | 52.5 ± 0.5 |
| C[C@]1(N)N[C@]1([NH3+])[O-] | 57.8 ± 0.5 | 64.6 ± 0.5 |
| CC(N)N.N=C=O | 21.1 ± 0.5 | 92.9 ± 0.5 |

CN=C=C(CCl)NC

| product | reaction energy (kcal/mol) | barrier (kcal/mol) |
|---|---|---|
| CNC(C)(C#N)CCl | -31.1 ± 0.6 | 46.8 ± 2.1 |
| C/N=C(/C=N/C)CCl | -15.5 ± 0.6 | 47.8 ± 0.6 |

COCC#CN.N#CSN=N

| product | reaction energy (kcal/mol) | barrier (kcal/mol) |
|---|---|---|
| COCC(=C=N)C(=N)SN=N | -31.2 ± 0.8 | 22.7 ± 0.8 |